Lowest calculated barriers found (electronic energies, gas phase; reactants and products apart; ±0.6 kcal/mol)

Start: CN(C)C.CS(=O)[SiH2]Cl
* C[N+](C)(C)S[O-].C[SiH2]Cl, ΔE +5.6 kcal/mol; Ea = 33.3 kcal/mol